Hydrogen transfer between molecules, calculated (gas phase, no zero-point energy; relative to separate molecules; machine-learned potential)

(barrier; eV)
C=C(F)C(=S)C1=NOO1.O=C(C=S)CS>>C/C(F)=C(\[S-])C1=NOO1.O=C(C=S)C=[SH+]  1.28 ± 0.05
CCCCSN.S=CC1=CC1>>CCCC[S+]=N.[S-]C=C1CC1  1.32 ± 0.09
CS[C@H]1C[C@H]1F.N#C/N=N/CO>>C=[S+][C@H]1C[C@H]1F.N#C[N-]NCO  1.38 ± 0.09
CN/C=C(/C)N.FCC(F)=C=S>>CN/C=C(/C)[NH-].FCC(F)C#[S+]  1.53 ± 0.09
C=C(S)C(=O)O.SN1CCCN1>>C/C(S)=C(/[O-])O.S[N+]1=NCCC1  1.54 ± 0.09